Calculated reactions (electronic energies, gas phase; relative to separate molecules; machine-learned potential)

reactant: C=C1SS1.CC#CC(N)=O
product: C=C=C(C(N)=O)C1(C)SS1
barrier: 159 ± 3 kJ/mol

reactant: C[C@H](/C=C\O)[C@](C)(S)C=O
product: C[C@H](/C=C\O)[C@]1(C)S[C@H]1O
barrier: 161 ± 3 kJ/mol

reactant: C[C@H](/C=C\O)[C@](C)(S)C=O
product: C[C@@H]1[C@H](C=O)OC[C@@]1(C)S
barrier: 232 ± 3 kJ/mol

reactant: C[C@H](/C=C\O)[C@](C)(S)C=O
product: C[C@H](CC=O)[C@](C)(S)C=O
barrier: 281 ± 3 kJ/mol

reactant: C[C@H](/C=C\O)[C@](C)(S)C=O
product: C.CC(S)(C=O)/C=C\C=O
barrier: 292 ± 3 kJ/mol

reactant: C[C@H](/C=C\O)[C@](C)(S)C=O
product: C/C=C\CO.CC(S)=C=O
barrier: 299 ± 9 kJ/mol

reactant: C[C@H](/C=C\O)[C@](C)(S)C=O
product: C[C@H](S)[C@H](C)/C=C\OC=O
barrier: 314 ± 3 kJ/mol